Calculated reaction energies (gas phase, no zero-point energy; products apart; closed-shell steps only; machine-learned potential, ±0.7 kcal/mol)

reaction, reaction energy (kcal/mol)
COC(C)N1CCCOC1>>COCCC/N=C(/C)OC  6.5
COC(C)N1CCCOC1>>C=CCN(CO)C(C)OC  11.1
COC(C)N1CCCOC1>>C.CC(=O)N1CCCOC1  -20.4
COC(C)N1CCCOC1>>CCCN(C=O)C(C)OC  -20.5
C=C(C)O/C(=C/CC)OC>>C=C=C.CCCC(=O)OC  2.8